Calculated reactions, lowest barriers found (gas phase, electronic energies; reactants and products apart; closed-shell steps only)

# OB(O)/C=C/[SiH3]
→ OB(O)C1C[SiH2]1: Ea = 59.9 ± 0.4 kcal/mol; ΔE +4.5 ± 0.4 kcal/mol
→ C=C[SiH3].O=BO: Ea = 67.9 ± 0.4 kcal/mol; ΔE +25.5 ± 0.4 kcal/mol
→ OB1OC1C[SiH3]: Ea = 71.1 ± 0.4 kcal/mol; ΔE +29.7 ± 0.4 kcal/mol
→ OB(O)C1=C[SiH2]1.[H][H]: Ea = 95.0 ± 0.5 kcal/mol; ΔE +44.7 ± 0.4 kcal/mol  (loss of hydrogen)
→ OB(O)C=C=[SiH2].[H][H]: Ea = 98.4 ± 0.4 kcal/mol; ΔE +56.0 ± 0.4 kcal/mol  (loss of hydrogen)

# O=C=C=C=C1CC1=O
→ O=C=CC#CC=C=O: Ea = 68.0 ± 0.4 kcal/mol; ΔE -30.3 ± 0.3 kcal/mol

# C[C@H](O[C@H](C)O)O[C@H](N)F
→ C[C@@H](OC=N)O[C@H](C)O.F: Ea = 38.4 ± 0.7 kcal/mol; ΔE +9.6 ± 0.7 kcal/mol  (loss of hydrogen fluoride)
→ CC=O.C[C@H](O)O[C@H](N)F: Ea = 48.3 ± 0.7 kcal/mol; ΔE +11.7 ± 0.7 kcal/mol  (loss of acetaldehyde)
→ C[C@@H](O)O[C@H](C)O.N=CF: Ea = 62.7 ± 0.7 kcal/mol; ΔE +16.7 ± 0.7 kcal/mol

# Oc1cc(-c2ccncc2)ccn1
→ O=C1CC(c2ccncc2)=CC=N1: Ea = 74.7 ± 0.9 kcal/mol; ΔE +24.0 ± 0.9 kcal/mol  ([1,3] hydrogen shift)

# C#[N+][O-].CS(=O)(=O)OCS
→ C#N.CS(=O)(=O)OC[SH]=O: Ea = 52.2 ± 0.7 kcal/mol; ΔE -21.5 ± 0.7 kcal/mol  (substitution at oxygen)
→ C#N.O=S(=O)(CO)OCS: Ea = 72.5 ± 0.7 kcal/mol; ΔE -41.9 ± 0.7 kcal/mol

# C/C(Cl)=C/CF.C/C(O)=C\Br
→ CC(=O)[C@H](Br)[C@@H](CF)[C@@H](C)Cl: Ea = 29.8 ± 0.8 kcal/mol; ΔE -34.7 ± 0.8 kcal/mol  (addition)

# C=N/N=C(\N)Cl
→ C=[NH+][N-]C(=N)Cl: Ea = 22.5 ± 0.4 kcal/mol; ΔE +14.1 ± 0.4 kcal/mol  ([1,4] hydrogen shift)
→ NC1(Cl)CN=N1: Ea = 59.4 ± 0.4 kcal/mol; ΔE +19.6 ± 0.4 kcal/mol  (ring closure (ring of 4))

# C=C(O)OO.S=C=C1C2CN12
→ O=C(C/C(S)=C1/C2CN12)OO: Ea = 4.1 ± 0.8 kcal/mol; ΔE -59.9 ± 0.8 kcal/mol  (addition)